Calculated reactions, lowest barriers found (gas phase, no zero-point energy; relative to separate molecules; products apart, ions in contact; closed-shell steps only; from a machine-learned potential)

Reactions of C=CC(C)=O.C=[N+]=[N-]
1. CC(=O)C1CCN=N1; reaction energy -152 ± 2 kJ/mol; Ea = 44 ± 2 kJ/mol  ([3+2] cycloaddition)
2. CC(=O)C1CN=NC1; reaction energy -148 ± 2 kJ/mol; Ea = 48 ± 2 kJ/mol  ([3+2] cycloaddition)
3. CC(=O)C1CC1.N#N; reaction energy -283 ± 2 kJ/mol; Ea = 71 ± 2 kJ/mol
4. C=CC1(C)CN=NO1; reaction energy -27 ± 2 kJ/mol; Ea = 71 ± 2 kJ/mol  ([3+2] cycloaddition)
5. C=CC1(C)N=NCO1; reaction energy -86 ± 2 kJ/mol; Ea = 87 ± 2 kJ/mol  ([3+2] cycloaddition)
6. C=CC1(C)ON1N=C; reaction energy 124 ± 2 kJ/mol; Ea = 156 ± 2 kJ/mol  ([2+1] cycloaddition)

* * *

Reactions of C=CC(=C=CC)CCN
1. C/C=C1/CC=C1CCN; reaction energy -18 ± 3 kJ/mol; Ea = 158 ± 3 kJ/mol  (ring closure (ring of 4))
2. CC#C/C(=C\C)CCN; reaction energy -15 ± 3 kJ/mol; Ea = 198 ± 3 kJ/mol  ([1,5] hydrogen shift)
3. C=CC#CCC.C=CN; reaction energy 88 ± 3 kJ/mol; Ea = 236 ± 3 kJ/mol
4. C/C=C1\NCC\C1=C/C; reaction energy -119 ± 3 kJ/mol; Ea = 245 ± 3 kJ/mol
5. CC=C=C1CCNC1C; reaction energy -45 ± 3 kJ/mol; Ea = 250 ± 3 kJ/mol

* * *

Reactions of NC#CC(=S)CSCN
1. N=C=C=C(S)CSCN; reaction energy 25 ± 3 kJ/mol; Ea = 177 ± 3 kJ/mol  ([1,5] hydrogen shift)
2. C=N.NC#CC(=S)CS; reaction energy 97 ± 3 kJ/mol; Ea = 198 ± 3 kJ/mol
3. NC=C=C1SC1SCN; reaction energy 38 ± 3 kJ/mol; Ea = 283 ± 3 kJ/mol
4. N=CC1=C(CSCN)S1; reaction energy 61 ± 3 kJ/mol; Ea = 320 ± 3 kJ/mol

* * *

Reactions of C=C(N)C(=C)/C(C)=C(\N)O
1. C=C(N)/C(C)=C(\C)C(=N)O; reaction energy -36 ± 3 kJ/mol; Ea = 117 ± 3 kJ/mol  ([1,5] hydrogen shift)
2. C=C(N)C(=C)/C(C)=C(\[NH3+])[O-]; reaction energy 62 ± 3 kJ/mol; Ea = 140 ± 3 kJ/mol  ([1,3] hydrogen shift)
3. C=C(C(C)=N)/C(C)=C(\N)O; reaction energy -11 ± 3 kJ/mol; Ea = 266 ± 3 kJ/mol  ([1,3] hydrogen shift)
4. C=C1[C@H](N)C[C@@]1(C)C(=N)O; reaction energy -1 ± 3 kJ/mol; Ea = 274 ± 3 kJ/mol

* * *

Reactions of CC(=O)C(O)(C#N)CB(O)O
1. CC(=O)C1(O)CB(O)OC1=N; reaction energy -8 ± 3 kJ/mol; Ea = 272 ± 3 kJ/mol
2. CC(=O)C(=O)CB(O)O.[C-]#[NH+]; reaction energy 117 ± 3 kJ/mol; Ea = 284 ± 3 kJ/mol
3. CC(=O)/C(C#N)=C\B(O)O.O; reaction energy 34 ± 3 kJ/mol; Ea = 291 ± 3 kJ/mol  (loss of water)
4. C.N#CC(=O)CB(O)O.[C-]#[O+]; reaction energy 82 ± 3 kJ/mol; Ea = 320 ± 3 kJ/mol
5. C=C=O.N=C=C(O)CB(O)O; reaction energy 251 ± 3 kJ/mol; Ea = 324 ± 3 kJ/mol  (loss of ketene)
6. CB(O)O.CC(=O)C(=O)C#N; reaction energy 103 ± 3 kJ/mol; Ea = 419 ± 3 kJ/mol

* * *

Reactions of C1=CCC=C1.COC(=O)/C=C\C(C)=O
1. COC(=O)CC(C(C)=O)C1C=CC=C1; reaction energy -114 ± 2 kJ/mol; Ea = 121 ± 2 kJ/mol  (addition)

* * *

Reactions of C=CC(=O)Cc1ccc(C(F)(F)F)cc1.O
1. C=CC(O)(O)Cc1ccc(C(F)(F)F)cc1; reaction energy -30 ± 5 kJ/mol; Ea = 153 ± 5 kJ/mol  (addition)
2. O=C(CCO)Cc1ccc(C(F)(F)F)cc1; reaction energy -55 ± 5 kJ/mol; Ea = 220 ± 5 kJ/mol  (addition)
3. CC(O)C(=O)Cc1ccc(C(F)(F)F)cc1; reaction energy -62 ± 5 kJ/mol; Ea = 247 ± 5 kJ/mol  (addition)

* * *

Reactions of C[C@H](S)[C@@](C)(CCO)[C@@H](N)Br
1. C[C@H](S)[C@](C)(C=[NH2+])CCO.[Br-]; reaction energy 44 ± 3 kJ/mol; Ea = 72 ± 3 kJ/mol  (dissociation)
2. C=C[C@@](C)([C@@H](N)Br)[C@H](C)S.O; reaction energy 53 ± 3 kJ/mol; Ea = 304 ± 3 kJ/mol  (loss of water)
3. C=C[C@@](C)(CCO)[C@@H](N)Br.S; reaction energy 81 ± 3 kJ/mol; Ea = 317 ± 4 kJ/mol  (loss of hydrogen sulfide)
4. CC=S.C[C@H](CCO)[C@@H](N)Br; reaction energy 81 ± 3 kJ/mol; Ea = 346 ± 3 kJ/mol
5. C[C@H](S)[C@@]1(C)CCN[C@H]1Br.O; reaction energy -17 ± 3 kJ/mol; Ea = 347 ± 3 kJ/mol  (loss of water)
6. C[C@@H]([C@@H](N)Br)[C@@](C)(S)CCO; reaction energy 5 ± 3 kJ/mol; Ea = 362 ± 9 kJ/mol
7. C[C@@H](CCO)[C@H](C)S.N=CBr; reaction energy 86 ± 3 kJ/mol; Ea = 467 ± 3 kJ/mol